[1,2] shift of a group, calculated barrier and reaction energy (gas phase, no zero-point energy; closed-shell steps only; from a machine-learned potential)

barrier, reaction energy in kJ/mol
- Cc1ccc(C2=CC(=O)OC2([O-])F)cc1 → Cc1ccc(C2(F)C=C([O-])OC2=O)cc1: 45 ± 4, +23 ± 4
- CC(COS)OON → CC(COS)O[NH2+][O-]: 76 ± 9, -50 ± 2
- C[Si@H](SN)[C@H]1C=C1CN → C[Si@H]([NH2+][S-])[C@H]1C=C1CN: 82 ± 3, +39 ± 3
- CCC1(C)BN1 → CC[BH-]1[NH+]=C1C: 200 ± 2, +32 ± 2
- O=[N+]([O-])C1=NCCO1 → O=NOC1=NCCO1: 211 ± 2, -49 ± 2
- CS(=O)(=O)C1=NCCO1 → CS(=O)(=O)N1[C]OCC1: 259 ± 3, +93 ± 3
- CNOCO[C@H](C)[C@@H](N)O → CC(OC[NH+](C)[O-])C(N)O: 263 ± 9, +38 ± 3
- C[C@](N)(O)[C@](O)(CN)PN → CC(N)(O)C(CN)=[PH](N)O: 279 ± 3, -13 ± 3
- CC(=O)CC(O)P → CC(=O)CC=[PH2]O: 293 ± 2, +24 ± 2
- CC1(C)CC(=N)C(=S)C1 → CC1(C)C[NH+]=C=C([S-])C1: 352 ± 9, +160 ± 3